Calculated relative energies of isomers, kJ/mol (gas phase, no zero-point energy; best shapes found; ±2 kJ/mol)

CC1(N)CCOC1=C=C=O  0
C[C@@]12CCO[C@]1(C=C=O)N2  27
CC(N)(C=C=C=O)CC=O  55
CC(=N)CCOC#CC=O  137
C=C(N)CCOC#CC=O  150

C/C=C(\C)C(=O)F  0
C=C/C(C)=C(\O)F  99
CC1=C(F)OC1C  166
CC1C/C1=C(\O)F  190
C=C1[C@@H](C)[C@]1(O)F  206

CC1=C(O)C(O)BC1  0
CC1=C(O)C2[OH+][BH-]2C1  12
C=C(C)C(=[OH+])[BH2-]C=O  40
BC(O)C(=O)C(=C)C  57

CN(C=S)C(C)(C)P  0
CN1C(S)PC1(C)C  31
C[NH+]1C([S-])PC1(C)C  90